Calculated reactions, lowest barriers found (gas phase, no zero-point energy; products apart, ions in contact; closed-shell steps only; machine-learned potential)

# CCC(Br)C(=O)NCF

| product | reaction energy (kcal/mol) | barrier (kcal/mol) | kind |
|---|---|---|---|
| CCC(Br)/C(O)=N\CF | +16.0 ± 0.6 | 49.2 ± 0.6 | [1,3] hydrogen shift |
| C/C=C/C(O)=[NH+]/CF.[Br-] | +23.6 ± 0.7 | 55.4 ± 0.6 | loss of bromide |
| C=NC(=O)C(Br)CC.F | +24.9 ± 0.6 | 56.9 ± 0.6 | loss of hydrogen fluoride |
| CC/C(Br)=C(\O)NCF | +23.7 ± 0.6 | 67.2 ± 0.6 | [1,3] hydrogen shift |
| C=C.O/C(=C/Br)NCF | +52.7 ± 0.6 | 69.1 ± 0.6 | loss of ethylene |
| CCC(Br)C(=N)OCF | +17.8 ± 0.6 | 76.7 ± 0.6 | [1,3] shift of a group |
| CCCBr.O=C=NCF | +20.8 ± 0.6 | 88.8 ± 0.6 |  |
| CCC(Br)[C]O.N=CF | +79.5 ± 0.6 | 107.0 ± 0.6 |  |

# CCC(P)CCN

| product | reaction energy (kcal/mol) | barrier (kcal/mol) | kind |
|---|---|---|---|
| C=CC(P)CC.N | +12.5 ± 0.5 | 72.0 ± 0.5 | loss of ammonia |
| CC.NCCC=P | +19.8 ± 0.5 | 86.4 ± 2.1 | loss of ethane |
| CCC=P.CCN | +20.4 ± 0.5 | 88.3 ± 0.5 |  |

# CC1CCN1C(Cl)=C=O

| product | reaction energy (kcal/mol) | barrier (kcal/mol) | kind |
|---|---|---|---|
| C=CCC/N=C(\Cl)C=O | -19.8 ± 0.6 | 41.5 ± 0.7 |  |
| CC1=NCC1.OC#CCl | +46.3 ± 0.6 | 66.8 ± 0.6 |  |

# CCCC(=O)N=N

| product | reaction energy (kcal/mol) | barrier (kcal/mol) | kind |
|---|---|---|---|
| CCC[C]O.N#N | +3.5 ± 0.5 | 28.3 ± 0.5 | loss of nitrogen |
| CC1CC([O-])=N[NH2+]1 | +1.6 ± 0.5 | 45.5 ± 0.5 |  |
| CC/C=C(\O)N=N | +2.5 ± 0.5 | 73.8 ± 0.5 | [1,3] hydrogen shift |

# C#C[C@@H](Cl)S[C@@](C)(O)OC

| product | reaction energy (kcal/mol) | barrier (kcal/mol) | kind |
|---|---|---|---|
| C#CC(S)Cl.COC(C)=O | -4.2 ± 0.7 | 32.6 ± 0.7 |  |
| C#CC(S)Cl.C=C(O)OC | +21.9 ± 0.7 | 44.7 ± 0.7 |  |
| CC(O)=S.COC=C=CCl | +5.6 ± 0.7 | 53.2 ± 0.7 |  |
| C=C1O[C@@](C)(OC)S[C@@H]1Cl | -29.6 ± 0.7 | 59.8 ± 0.7 |  |

# COCC1=CCCC(C)C1=S

| product | reaction energy (kcal/mol) | barrier (kcal/mol) | kind |
|---|---|---|---|
| C=C1CCCC(C)C1=S.C=O | +14.8 ± 0.8 | 48.4 ± 0.8 | loss of formaldehyde |
| C=CC.C=CC(=C=S)COC | +54.3 ± 0.8 | 79.1 ± 0.8 | retro-[4+2] cycloaddition |
| COC[C@@H]1C(=S)[C@@H]2CC[C@H]1C2 | -1.8 ± 0.8 | 94.0 ± 0.8 |  |

# CCO[C@@H](C)[C@H](N)F

| product | reaction energy (kcal/mol) | barrier (kcal/mol) | kind |
|---|---|---|---|
| CCOC(C)C=N.F | +16.4 ± 0.6 | 42.0 ± 0.6 | loss of hydrogen fluoride |
| CCO/C(C)=C/N.F | +18.1 ± 0.6 | 50.2 ± 0.6 | loss of hydrogen fluoride |
| CCO[C@H](N)[C@@H](C)F | +3.0 ± 0.6 | 65.0 ± 0.6 |  |
| C=C.C[C@H](O)[C@H](N)F | +17.1 ± 0.6 | 70.2 ± 0.6 | loss of ethylene |
| CCOCC.N=CF | +22.0 ± 0.6 | 109.9 ± 0.6 |  |

# COC(C)(C#CON)NC#N

| product | reaction energy (kcal/mol) | barrier (kcal/mol) | kind |
|---|---|---|---|
| COC(C)=C=C(N=C=N)ON | -11.7 ± 0.8 | 28.4 ± 0.8 | [3,3] sigmatropic shift |
| C=O.CC(=C=CON)NC#N | -0.5 ± 0.8 | 40.6 ± 0.8 | loss of formaldehyde |
| C/C(C#CON)=N/C#N.CO | +6.6 ± 0.8 | 47.0 ± 0.8 | loss of methanol |
| C#CON.CO/C(C)=N\C#N | +9.1 ± 0.8 | 68.8 ± 0.8 |  |